Lowest calculated barriers found (gas phase, no zero-point energy; reactants and products apart; closed-shell steps only; from a machine-learned potential)

reaction, reaction energy, barrier (kcal/mol)
CC(=O)N[C@@H]1O[C@@H]1CC#N>>CC(=O)/N=C/C(O)CC#N,-7 ± 1,36 ± 1
CC(=O)N[C@@H]1O[C@@H]1CC#N>>CC(=N)OC(C=O)CC#N,-3 ± 1,40 ± 1
CC(=O)N[C@@H]1O[C@@H]1CC#N>>C/C(O)=N\[C@@H]1O[C@@H]1CC#N,10 ± 1,47 ± 1
CC(=O)N[C@@H]1O[C@@H]1CC#N>>CC(=O)/N=C\C(O)CC#N,-4 ± 1,56 ± 1
CC(=O)N[C@@H]1O[C@@H]1CC#N>>C[C@@]1(O)N=C=C[C@H]2O[C@H]2N1,50 ± 1,59 ± 1
CC(=O)N[C@@H]1O[C@@H]1CC#N>>C=C(O)N[C@@H]1O[C@@H]1CC#N,25 ± 1,70 ± 1
C1O[C@@H]1[C@@H]1CO1.c1ccoc1>>O[C@@H](Cc1ccco1)[C@@H]1CO1,-42 ± 1,58 ± 1
C1O[C@@H]1[C@@H]1CO1.c1ccoc1>>C1=C[C@@H]([C@@]2([C@@H]3CO3)CO2)OC1,-6 ± 1,62 ± 1
C1O[C@@H]1[C@@H]1CO1.c1ccoc1>>C1=C[C@H]([C@H]2O[C@@H]2[C@@H]2CO2)OC1,-7 ± 1,64 ± 1
C=CC1CO1.NO>>ONCCC1CO1,-21 ± 1,42 ± 1
C=CC1CO1.NO>>C=CC(CO)NO,-31 ± 1,45 ± 1
C=CC1CO1.NO>>C[C@@H](ON)[C@H]1CO1,-18 ± 1,47 ± 1
C=CC1CO1.NO>>C[C@@H](NO)[C@H]1CO1,-22 ± 1,48 ± 1
C=CC1CO1.NO>>C[C@@H](ON)[C@@H]1CO1,-19 ± 1,48 ± 1
COC[C@@H]1O[C@H]1Cc1ccccc1>>COCCC(=O)Cc1ccccc1,-24 ± 1,64 ± 2
COC[C@@H]1O[C@H]1Cc1ccccc1>>CO/C=C\C(O)Cc1ccccc1,-13 ± 1,66 ± 1
COC[C@@H]1O[C@H]1Cc1ccccc1>>C.O=C[C@@H]1O[C@H]1Cc1ccccc1,-1 ± 1,90 ± 2
C#CC(O)(O)O.C=N/C(S)=C\C>>CC1C=C(C(O)(O)O)CN=C1S,-69 ± 1,24 ± 1
C#CC(O)(O)O.C=N/C(S)=C\C>>C#CC(=O)O.C=N/C(S)=C\C.O,-4 ± 1,25 ± 1
C#CC(O)(O)O.C=N/C(S)=C\C>>C=N/C(=C\C)SC(=C)C(O)(O)O,-43 ± 1,46 ± 2
C1CC1C1CO1.C=C/C=C\OC>>C/C=C\[C@@H](OC)C1([C@@H]2CO2)CC1,-21 ± 1,61 ± 1
C=NOC(C)C(=C)C(C)=S>>C=C1SCNOC(C)C1=C,2 ± 1,41 ± 1
C=NOC(C)C(=C)C(C)=S>>C/C=C(/CCN=O)C(C)=S,10 ± 1,42 ± 1
C=NOC(C)C(=C)C(C)=S>>C=CC(=C)C(C)=S.CN=O,32 ± 1,63 ± 1
C=NOC(C)C(=C)C(C)=S>>C=NO[C@@H](C)[C@@]1(C)SC1=C,8 ± 1,72 ± 1
C=NOC(C)C(=C)C(C)=S>>[CH]NOC(C)C(=C)C(C)=S,46 ± 1,83 ± 1
C=C=C=C(CC)CPC>>CC#CC1(CC)CP1C,-14 ± 1,48 ± 1
C=C=C=C(CC)CPC>>C=C.C=CC#CCPC,19 ± 1,53 ± 1
C=C=C=C(CC)CPC>>CC#C/C(=C\PC)CC,-12 ± 1,60 ± 1